Calculated reactions, lowest barriers found (gas phase, no zero-point energy; reactants and products apart)

**C/C(CCO)=C1\CNC2CN12**
→ CC(CCO)C1=NCC=NC1: reaction energy -26 ± 1 kcal/mol, activation energy 52 ± 1 kcal/mol

**C=NC(=C)OC(C)O**
→ C=[NH+]C(=C)[O-].CC=O: reaction energy 28 ± 1 kcal/mol, activation energy 30 ± 1 kcal/mol
→ C=NC(C)=O.CC=O: reaction energy -2 ± 1 kcal/mol, activation energy 31 ± 1 kcal/mol
→ CC(O)OC1=NCC1: reaction energy -8 ± 1 kcal/mol, activation energy 32 ± 1 kcal/mol
→ C=C=NC.CC(=O)O: reaction energy -2 ± 1 kcal/mol, activation energy 44 ± 1 kcal/mol
→ C=CO.C=NC(C)=O: reaction energy 7 ± 1 kcal/mol, activation energy 46 ± 1 kcal/mol
→ C=NC(=C)O.CC=O: reaction energy 12 ± 1 kcal/mol, activation energy 47 ± 1 kcal/mol
→ C=CO.C=NC(=C)O: reaction energy 21 ± 1 kcal/mol, activation energy 62 ± 1 kcal/mol

**C=CC1=NC1C.C=COCBr**
→ C[C@H]1C2=CCC[C@@H](OCBr)N21: reaction energy -30 ± 1 kcal/mol, activation energy 26 ± 1 kcal/mol
→ C[C@H]1C2=CC[C@H](OCBr)CN21: reaction energy -25 ± 1 kcal/mol, activation energy 36 ± 1 kcal/mol
→ C=CC1=C(C)N1C(C)OCBr: reaction energy 1 ± 1 kcal/mol, activation energy 47 ± 1 kcal/mol

**CC1=CC2(CCO2)CC1**
→ C=C1C=C(C)CC1.C=O: reaction energy 10 ± 1 kcal/mol, activation energy 50 ± 2 kcal/mol
→ CC1=CCC(CCO)=C1: reaction energy -11 ± 1 kcal/mol, activation energy 52 ± 1 kcal/mol
→ C=C.CC1=CC(=O)CC1: reaction energy -2 ± 1 kcal/mol, activation energy 61 ± 1 kcal/mol
→ C=C1C=C(OCC)CC1: reaction energy -7 ± 1 kcal/mol, activation energy 80 ± 1 kcal/mol

**NCC1=CC([O-])(O)C=CC1=O**
→ NCC1=CC(=O)C(O)C=C1[O-]: reaction energy -2 ± 1 kcal/mol, activation energy 16 ± 1 kcal/mol
→ NCC1=C([O-])C=CC(=O)C1O: reaction energy -1 ± 1 kcal/mol, activation energy 16 ± 1 kcal/mol

**CC1(O)NC/C(=C/NO)C1=O**
→ CC1(O)NCC(/C=N/O)=C1O: reaction energy -4 ± 1 kcal/mol, activation energy 10 ± 1 kcal/mol
→ CC1=NC/C(=C/NO)C1=O.O: reaction energy 4 ± 1 kcal/mol, activation energy 49 ± 1 kcal/mol
→ CC1(O)NCC(=C=N)C1=O.O: reaction energy -15 ± 1 kcal/mol, activation energy 75 ± 1 kcal/mol
→ C/C(O)=N\CC(=C=O)CNO: reaction energy 16 ± 1 kcal/mol, activation energy 93 ± 2 kcal/mol